Loss of hydrogen, calculated barrier and reaction energy (gas phase, electronic energies; products apart; closed-shell steps only)

(barrier, reaction energy; kJ/mol)
- COC(S)=C(N)N → COC(=S)C(=N)N.[H][H]: 222 ± 2, 52 ± 2
- OC/C(Br)=N\P → BrC1=NPOC1.[H][H]: 243 ± 2, 9 ± 2
- CC1CC2=C(C2)C1 → CC1C=C2CC2=C1.[H][H]: 279 ± 1, 164 ± 1
- C/C=C(/S)CN → C=CC(=S)CN.[H][H]: 318 ± 2, 132 ± 2
- CCC(CC)N=C=N → CCC(CC)=NC#N.[H][H]: 323 ± 2, 97 ± 2
- CC1CC2=C(C2)C1 → CC1C=C2C=C2C1.[H][H]: 332 ± 3, 191 ± 1
- C/C=C(/[SiH3])CCC → C/C=C1\CCC[SiH2]1.[H][H]: 334 ± 2, 60 ± 2
- C[C@H]1OCNC[C@@H]1O → CC1OCNCC1=O.[H][H]: 337 ± 2, 105 ± 2
- C=NCC(O)O → C=NCC(=O)O.[H][H]: 346 ± 2, 49 ± 2
- O[C@@H](Cl)C[C@H](O)Cl → O=C(Cl)CC(O)Cl.[H][H]: 379 ± 2, 80 ± 2
- O=C1NCNC1=O → O=C1N=CNC1=O.[H][H]: 420 ± 2, 154 ± 2
- C=C/C=C(/C)COC → COC1=C(C)C=CC1.[H][H]: 422 ± 1, 59 ± 1